Calculated reactions, lowest barriers found (gas phase, electronic energies; products apart; ±0.5 kcal/mol)

# C=N/C(=C\F)CN

| product | barrier (kcal/mol) | reaction energy (kcal/mol) |
|---|---|---|
| NCC1=NCC1F | 49.2 | 0.0 |
| F/C=C1/CNCN1 | 53.5 | -10.7 |
| C/N=C1/[C@@H](F)[C@H]1N | 64.8 | 22.9 |
| C=N.CN=C=CF | 65.1 | 37.6 |
| FCC1=NCNC1 | 77.0 | -18.7 |